Isomers by computed energy, eV (electronic energies, gas phase; best shapes found)

CNN=C=C=C=S  0.00
C=NNC#CC=S  0.22 ± 0.02
C/N=N/C#CC=S  0.57 ± 0.02
C[N-]N=C=C1C=[S+]1  1.78 ± 0.02
C/N=N/C1=C=CS1  2.68 ± 0.09